Addition: 6 computed examples (gas phase, no zero-point energy; relative to separate molecules; closed-shell steps only)

(barrier, reaction energy; kJ/mol)
C=[N+](C)[O-].OCCCl → CN(O)CC(Cl)CO: 177 ± 2, -83 ± 2
ClCCc1ccncc1.[SiH4] → [SiH3]C1C=NCC=C1CCCl: 180 ± 3, 9 ± 3
Cc1ccc(C(C)Cl)cc1.Cl → CC1=C[C@@H](Cl)[C@H]([C@H](C)Cl)C=C1: 194 ± 3, 60 ± 3
C/C(Cl)=N/O.CC(=S)C(C)=S → CC(=S)C(C)SO/N=C(/C)Cl: 201 ± 3, -8 ± 3
C=CC=C.CCC(C)Cl → C=C[C@@H](C)CC[C@H](C)Cl: 252 ± 9, -83 ± 3
C=C/C=C\OC.CCCl → COC/C=C\CCCCl: 268 ± 9, -68 ± 3